Lowest calculated barriers found (electronic energies, gas phase; products apart; ±0.7 kcal/mol)

C[C@@H]1[C@H](N)[C@@]1(O)N(C)CO
1. CC([CH-][NH3+])C(=O)N(C)CO; barrier 39.6 kcal/mol   ΔE = 18.7 kcal/mol
2. C=O.CN[C@@]1(O)[C@H](C)[C@@H]1N; barrier 49.6 kcal/mol   ΔE = 25.0 kcal/mol
3. CC([C]N(C)CO)C=N.O; barrier 75.8 kcal/mol   ΔE = 39.5 kcal/mol